Calculated reaction energies (gas phase, no zero-point energy; products apart, ions in contact)

ClC1N=NC2=C[N:1]1[O:2]2>>ClC1N=NC(=[O:2])C=[N:1]1
broken N1–O2
energy change -5.17 ± 0.03 eV

Cl[CH:1]1N=NC2=C[N:2]1O2>>Cl/[CH:1]=N/N=C1/C=[N:2]O1
broken C1–N2
energy change -3.17 ± 0.03 eV

* * *

C1=[CH:1]C2C[N:2]1[O:4][CH2:3]C2>>C1=[N:2]CC(C[CH:3]=[O:4])[CH2:1]1
broken N2–O4, C3–H5; formed C1–H5
energy change -2.03 ± 0.02 eV

C1=[CH:1]N2C[CH:2]1[CH2:3][CH2:4]O2>>C1=[CH:2]CN(O[CH:4]=[CH2:3])[CH2:1]1
broken C2–C3, C4–H5; formed C1–H5
energy change +0.42 ± 0.02 eV

C1=C[CH:2]2CCON1[CH2:1]2>>C1=[CH:2]CCO[N+](=[CH2:1])[CH-]1
broken C1–C2
energy change +1.34 ± 0.03 eV

C1=C[CH:1]2CN1[O:4][CH2:3][CH2:2]2>>C1=[N+]([O-:4])C[CH:1]=C1.[CH2:2]=[CH2:3]
broken C1–C2, C3–O4
energy change +0.80 ± 0.02 eV

* * *

CCN[S:1][CH:2](C)[PH2:3]>>CCN[SH:1].C[CH:2]=[PH:3]
broken S1–C2, P3–H4; formed S1–H4
energy change +1.08 ± 0.02 eV

CC[NH:1][S:2][CH:3](C)[PH2:4]>>CC[NH:1][CH:3](C)[S:2][PH2:4]
broken N1–S2, C3–P4; formed N1–C3, S2–P4
energy change -0.66 ± 0.02 eV

CCNS[CH:1]([CH3:2])[PH2:3]>>CCNS[CH:1]=[CH2:2].[PH3:3]
broken C1–P3, C2–H4; formed P3–H4
energy change +1.14 ± 0.02 eV

CCN[S:1][CH:2](P)[CH3:3]>>CCN[SH:1].P[CH:2]=[CH2:3]
broken S1–C2, C3–H4; formed S1–H4
energy change +1.20 ± 0.02 eV

CC(P)S[NH:3][CH2:2][CH3:1]>>CC(P)S[NH2:3].[CH2:1]=[CH2:2]
broken C1–H4, C2–N3; formed N3–H4
energy change +0.96 ± 0.02 eV

* * *

CC[C:1]1(SC)NC(C)=C[O:2]1>>CC/[C:1](=[NH+]\C(C)=C/[O-:2])SC
broken C1–O2
energy change +0.54 ± 0.03 eV

CC[C:1]1(SC)NC(C)=C[O:2]1>>CC/[C:1](=[NH+]/C(C)=C\[O-:2])SC
broken C1–O2
energy change +0.60 ± 0.03 eV

CC[C:1]1(SC)[NH:2][C:3](C)=C[O:4]1>>CC/[C:1](SC)=[N:2]/[CH:3](C)C=[O:4]
broken C1–O4, N2–H5; formed C3–H5
energy change -0.03 ± 0.03 eV

* * *

C[C@H](O)[C@H](/[C:1](C)=C\[NH2:2])[SH:3]>>C[C@H](O)[C@H]([C@@H:1](C)C=[NH:2])[SH:3]
broken N2–H4, S3–H5; formed C1–H5, S3–H4
energy change +0.14 ± 0.03 eV

C[C@H](O)[C@H](/[C:1](C)=C\[NH2:2])[SH:3]>>C[C@H](O)[C@H]([C@H:1](C)C=[NH:2])[SH:3]
broken N2–H4, S3–H5; formed C1–H5, S3–H4
energy change +0.12 ± 0.03 eV

* * *

N[C:3](Cl)(N=[S:4])[O:2]C=[CH2:1]>>N/[C:3](Cl)=N\[S:4][CH2:1]C=[O:2]
broken O2–C3; formed C1–S4
energy change -1.79 ± 0.09 eV

N[C:3](Cl)(N=[S:4])[O:2]C=[CH2:1]>>N/[C:3](Cl)=N/[S:4][CH2:1]C=[O:2]
broken O2–C3; formed C1–S4
energy change -1.84 ± 0.09 eV

N[C:3](N=[S:5])(O[CH:2]=[CH2:1])[Cl:4]>>N[C:3]1=N[S+:5]2[CH2:1][CH:2]2O1.[Cl-:4]
broken C3–Cl4; formed C1–S5, C2–S5
energy change -0.51 ± 0.09 eV

C=CO[C:1](N=S)([NH2:2])[Cl:3]>>C=CO[C:1](N=S)=[NH:2].[ClH:3]
broken C1–Cl3, N2–H4; formed Cl3–H4
energy change +0.45 ± 0.09 eV

C=[CH:1][O:2][C:3](N)(N=S)[Cl:4]>>C=[CH:1][Cl:4].N[C:3](N=S)=[O:2]
broken C1–O2, C3–Cl4; formed C1–Cl4
energy change -0.39 ± 0.09 eV

* * *

C[C:2](N)(C(COC[SiH3])=[CH2:1])[CH2:3][OH:4]>>C/[C:2](N)=C(/COC[SiH3])[CH3:1].[CH2:3]=[O:4]
broken C2–C3, O4–H5; formed C1–H5
energy change +0.71 ± 0.03 eV

C=C(COC[SiH3])[C:1](C)([NH2:2])[CH2:3]O>>C=C(COC[SiH3])[C:1](C)=[NH:2].O[CH3:3]
broken C1–C3, N2–H4; formed C3–H4
energy change +0.81 ± 0.03 eV

C=C(COC[SiH3])[C:1](C)(N)[CH2:2][OH:3]>>C=C(COC[SiH3])[CH:1](C)N.[CH2:2]=[O:3]
broken C1–C2, O3–H4; formed C1–H4
energy change +1.07 ± 0.03 eV

* * *

CC(=O)[S+:2](C[NH2:1])[CH3:3]>>CC(=O)[S:2]C[NH2+:1][CH3:3]
broken S2–C3; formed N1–C3
energy change -0.89 ± 0.02 eV